Clc1ccc(C2CS2)cc1 with 7 partners: lowest calculated barriers found (electronic energies, gas phase; relative to separate molecules; products in contact; from a machine-learned potential)

| partner | products | barrier (kJ/mol) | reaction energy (kJ/mol) |
|---|---|---|---|
| methylborane | CB[C@H]1C=C(Cl)C=C[C@@H]1[C@H]1CS1 | 74 ± 4 | 0 ± 4 |
| phosphaethene | Cl[C@@]12C=C[C@@]([C@H]3CS3)(C=C1)CP2 | 84 ± 4 | -23 ± 4 |
| isoprene | C=C(C)[C@H]1C[C@@H]2C=C(Cl)[C@H]1C=C2[C@@H]1CS1 | 147 ± 4 | 10 ± 4 |
| cyclopentadiene | Cl[C@]12C=CC([C@H]3CS3)=C[C@H]1[C@H]1C=C[C@@H]2C1 | 152 ± 5 | 9 ± 4 |
| N,N-dimethylvinylamine | CN(C)[C@H]1C[C@H]2C=C([C@@H]3CS3)[C@@H]1C=C2Cl | 154 ± 4 | 17 ± 4 |
| pyrrole | ClC1=C[C@H]2C([C@H]3CS3)=C[C@@H]1[C@@H]1NC=C[C@@H]12 | 184 ± 4 | 85 ± 4 |
| trimethylamine | C=C([S-])c1ccc(Cl)cc1.C[NH+](C)C | 222 ± 9 | -1 ± 4 |